Isomers, calculated energies in kcal/mol (gas phase, no zero-point energy; best shapes found; from a machine-learned potential)

C=CCc1csc(OC)c1  0.0
C=CCC(=C=CC=S)OC  42.4 ± 0.7
C=CCC1=C=C(OC)SC1  52.2 ± 0.7
C=CCS/C=C/C#COC  57.3 ± 0.7
C=CCC(C#COC)C=S  59.2 ± 0.7

---

CCc1nc(C)c(C)o1  0.0
C/C=C1/N=C(C)C(C)O1  16.7 ± 0.6
C=CC1=N[C@@H](C)[C@@H](C)O1  17.6 ± 0.6
C=C/C(C)=N\C(O)=C\C  34.5 ± 0.6
C/C=C(/C)C(C)OC#N  34.9 ± 0.6

---

CC(=N)C=C=C=N  0.0
C=C1C=C(C=N)N1  2.6 ± 0.5
CC1=CC(=C=N)N1  12.4 ± 0.5
CC1=CC(C=N)=N1  21.0 ± 0.5
CC1=CC2(C=N2)N1  21.8 ± 0.5
CC1C=C(C#[NH+])[N-]1  58.3 ± 2.1

---

CCC(C)=S  0.0
C/C=C(/C)S  2.2 ± 0.3
C=C(S)CC  4.8 ± 0.3